Calculated reaction path (gas phase, no zero-point energy; ±1.1 kcal/mol)

O=C(COS(=O)(=O)O)OCc1ccccc1 → O=S1(=O)OCC(O)(OCc2ccccc2)O1

Start (Å)
C -0.81 1.84 -1.97
C 0.36 1.20 -1.26
O 1.49 1.64 -1.22
O -0.02 0.07 -0.69
C 1.00 -0.62 0.09
O -0.43 2.97 -2.73
S -0.01 4.30 -1.95
O -0.46 4.15 -0.61
O -0.39 5.39 -2.75
O 1.53 4.20 -2.01
C 0.32 -1.64 0.93
C 0.08 -2.92 0.44
C -0.59 -3.86 1.22
C -1.02 -3.52 2.50
C -0.78 -2.24 3.00
C -0.11 -1.31 2.22
H -1.56 2.10 -1.23
H -1.23 1.13 -2.68
H 1.53 0.12 0.69
H 1.70 -1.06 -0.61
H 1.78 3.31 -1.67
H 0.41 -3.18 -0.55
H -0.77 -4.85 0.84
H -1.53 -4.25 3.11
H -1.10 -1.98 4.00
H 0.08 -0.31 2.60

Saddle point (Å), 22.0 kcal/mol above the start
C -0.65 1.31 -2.67
C 0.36 1.05 -1.57
O 1.65 1.07 -1.78
O -0.08 0.28 -0.63
C 0.85 -0.11 0.43
O -0.46 2.58 -3.24
S 0.29 3.60 -2.21
O 0.06 2.87 -0.94
O -0.33 4.86 -2.33
O 1.69 3.50 -2.60
C 0.16 -1.11 1.28
C -0.13 -2.38 0.78
C -0.78 -3.32 1.56
C -1.14 -3.00 2.87
C -0.85 -1.74 3.39
C -0.21 -0.80 2.59
H -1.64 1.22 -2.23
H -0.51 0.56 -3.45
H 1.11 0.80 0.97
H 1.74 -0.52 -0.05
H 1.89 1.93 -2.26
H 0.16 -2.62 -0.24
H -1.00 -4.30 1.16
H -1.63 -3.74 3.49
H -1.12 -1.50 4.40
H 0.01 0.19 2.99

Product (Å), 15.0 kcal/mol from the start
C -0.37 1.19 -2.82
C 0.57 1.05 -1.60
O 1.85 0.65 -1.91
O 0.00 0.22 -0.70
C 0.79 -0.03 0.49
O -0.68 2.59 -2.97
S 0.46 3.41 -2.25
O 0.63 2.42 -1.04
O -0.05 4.64 -1.82
O 1.64 3.33 -3.04
C 0.00 -0.97 1.35
C -0.23 -2.28 0.91
C -0.95 -3.16 1.70
C -1.44 -2.75 2.94
C -1.21 -1.45 3.38
C -0.49 -0.57 2.58
H -1.30 0.67 -2.64
H 0.13 0.83 -3.72
H 0.96 0.91 1.00
H 1.74 -0.46 0.19
H 2.26 1.34 -2.44
H 0.15 -2.59 -0.05
H -1.13 -4.17 1.36
H -2.00 -3.44 3.56
H -1.59 -1.13 4.34
H -0.32 0.45 2.92

Changing bonds at start, saddle and product (Å; atoms numbered as listed): O10-H21 0.98, 1.62, 2.17; C2-O8 3.13, 1.95, 1.48; O3-H21 1.76, 1.01, 0.97